Calculated relative energies of isomers, kJ/mol (gas phase, electronic energies; best shapes found; ±3 kJ/mol)

C=CC1=C(C)C(S)(N=O)CO1  0
C=C1/C(=C\C)OCC1(S)N=O  27
C=CC1=C(C)C([S-])([NH+]=O)CO1  53
C=C[C@]12OC[C@](N=O)(S1)[C@H]2C  68
C=C/C(OC)=C(\C)C(=S)N=O  91
C[C@]12CC=C1OC[C@@]2(S)N=O  117